Calculated reactions (gas phase, no zero-point energy; relative to separate molecules; closed-shell steps only; from a machine-learned potential)

reaction, barrier (kcal/mol)
C1CC(C2CN2)C1.[SiH4] >> [SiH3]NCCC1CCC1  54.9 ± 0.6
C1CC(C2CN2)C1.[SiH4] >> CC(N[SiH3])C1CCC1  57.5 ± 0.6
CCC1(P)CCO1 >> CCC(=P)CCO  44.0 ± 0.5
CCC1(P)CCO1 >> C=C.CCC(=O)P  62.4 ± 2.1
C#CC1CN1.CBC >> C=C(B(C)C)C1CN1  5.4 ± 0.6
C#CC1CN1.CBC >> C#CC(C)NCBC  76.3 ± 2.1
C=CC(=C)OC.SC1CN1 >> C=C[C@@](C)(OC)S[C@H]1CN1  33.9 ± 2.1
C=CC(=C)OC.SC1CN1 >> CO/C(C)=C/C[C@@H]1N[C@@H]1S  56.0 ± 0.7
C=CC(=C)OC.SC1CN1 >> C=C[C@@H](CS[C@@H]1CN1)OC  69.1 ± 0.7
CCC(C)(C)N(C)C(C)S >> CC=C(C)C.CNC(C)S  71.0 ± 0.7
CCC(C)(C)N(C)C(C)S >> C/N=C(\C)S.CCC(C)C  77.8 ± 2.1
CCC(C)(C)N(C)C(C)S >> C.CCC(C)(C)N(C)C=S  78.3 ± 0.7
CCC(C)(C)N(C)C(C)S >> C.CC[C-](C)/[N+](C)=C(\C)S  84.3 ± 0.7
C[C@@H]1C(=O)[C@](C)(O)C1=S >> CC1=C(S)C(C)(O)C1=O  47.0 ± 0.6
C[C@@H]1C(=O)[C@](C)(O)C1=S >> C[C@@H]1C(=O)[C@]2(C)O[C@]12S  50.4 ± 0.6
C[C@@H]1C(=O)[C@](C)(O)C1=S >> C/C(C=O)=C1\SC1(C)O  62.8 ± 0.6
C[C@@H]1C(=O)[C@](C)(O)C1=S >> CC1=C(O)C(C)(O)C1=S  68.7 ± 0.7
C[C@@H]1C(=O)[C@](C)(O)C1=S >> CCC(=S)C(C)=O.[C-]#[O+]  72.2 ± 0.6
C=[N+](C)[O-].CP(C)C1CN1 >> C=NC.CP(C)(=O)C1CN1  34.4 ± 0.7
C=[N+](C)[O-].CP(C)C1CN1 >> C=NC.CP(C)C1C[NH+]1[O-]  104.4 ± 2.1
C=N/C=C\N(C)N >> C=NC/C=[N+](/C)[NH-]  45.3 ± 0.5
C=N/C=C\N(C)N >> CN(N)C1C=NC1  51.4 ± 0.5
C=N/C=C\N(C)N >> C=N/C=C\N=C.N  69.5 ± 0.5
C=N/C=C\N(C)N >> CC/N=C\C=N/N  71.3 ± 0.5
FC(F)C1CN1.[SiH4] >> FC(F)C1CN1[SiH3].[H][H]  43.2 ± 0.5
FC(F)C1CN1.[SiH4] >> CC(N[SiH3])C(F)F  59.2 ± 0.6
FC(F)C1CN1.[SiH4] >> FC(F)CCN[SiH3]  61.0 ± 0.6
FC(F)C1CN1.[SiH4] >> FC(F)[C@@H]1N[C@H]1[SiH3].[H][H]  81.3 ± 0.5
FC(F)C1CN1.[SiH4] >> FC(F)([SiH3])C1CN1.[H][H]  84.0 ± 0.5
C1N[C@@H]1[C@H]1CO1.O=CO >> O.O=CN1C[C@H]1[C@H]1CO1  41.0 ± 0.6
C1=NOCCO1 >> N=COCC=O  59.0 ± 2.0
C1=NOCCO1 >> C=C.O=CN=O  63.7 ± 2.0
C1=NOCCO1 >> [C]1NOCCO1  69.7 ± 0.4
C1=NOCCO1 >> C=CONC=O  75.8 ± 0.5
C1=NOCCO1 >> C=CO/C=N\O  82.5 ± 0.4
C1=NOCCO1 >> C=COCN=O  90.5 ± 0.5
C=N[Si](C)(N)S >> C=[NH+][Si](C)(N)[S-]  26.7 ± 0.4
C=N[Si](C)(N)S >> C=N[Si](C)([NH3+])[S-]  27.6 ± 0.4
C=N[Si](C)(N)S >> C.C=N[Si](N)=S  49.8 ± 0.4
C=N[Si](C)(N)S >> C#N.C[SiH](N)S  67.3 ± 0.4
C=N[Si](C)(N)S >> C=N[Si](C)=N.S  67.8 ± 0.4